Computed reactions and their energies (gas phase, no zero-point energy; reactants and products apart; closed-shell steps only; machine-learned potential, ±0.6 kcal/mol)

C=CON=C=C=CC
→ C/C=C(/C#N)CC=O: ΔE = -86.5 kcal/mol

---

NCCC1=C(Cl)CS1
→ C=C(Cl)C(=S)CCN: ΔE = +1.7 kcal/mol
→ C=C1SCC1Cl.C=N: ΔE = +23.7 kcal/mol
→ C=S.NCCC#CCl: ΔE = +51.8 kcal/mol

---

N=C(ON)C(OCN)SN
→ N=C1NCOC1SN.NO: ΔE = +7.2 kcal/mol
→ C=N.N=C(ON)C(O)SN: ΔE = +16.2 kcal/mol
→ N=S.NCO/C=C(\N)ON: ΔE = +51.5 kcal/mol
→ N.N=C(ON)C(=S)OCN: ΔE = -5.2 kcal/mol

---

C=C(N)C(=O)O.C=CC1(C)NO1
→ C=C(N)C(=O)O[C@H](C)[C@]1(C)NO1: ΔE = -17.2 kcal/mol

---

BC(C)(C)C.C=C=C=C1CC1
→ C=C(BC(C)(C)C)C=C1CC1: ΔE = -56.4 kcal/mol

---

CCC1=C/C(=C\O)NC1
→ CCC1C=C(C=O)NC1: ΔE = -5.6 kcal/mol

---

CC[C@]1(O)ON[C@@H]1Cl
→ CCC1(O)C=NO1.Cl: ΔE = +10.4 kcal/mol
→ CCC(=O)C(Cl)NO: ΔE = -13.1 kcal/mol
→ CCC(=O)O.N=CCl: ΔE = -49.6 kcal/mol
→ CCC1=C(Cl)NO1.O: ΔE = +25.6 kcal/mol

---

S=CC1(CS)CO1
→ S[C@H]1SC[C@]12CO2: ΔE = +0.2 kcal/mol
→ C=S.S/C=C1/CO1: ΔE = +39.5 kcal/mol
→ OC/C(C=S)=C\S: ΔE = -15.4 kcal/mol
→ OCC(=C=S)CS: ΔE = -8.1 kcal/mol

---

CC=C=C1CC(N)SO1
→ C/C=C1\[NH2+]C([S-])CC1=O: ΔE = -18.5 kcal/mol
→ CC=C=C(CC=N)OS: ΔE = +16.3 kcal/mol
→ C/C=C1/CC1=O.NC=S: ΔE = +12.2 kcal/mol
→ C=C(/C=C/C)OSC=N: ΔE = -7.4 kcal/mol
→ CC=C=C(/C=C/N)OS: ΔE = +13.0 kcal/mol

---

C[C@]1(Cl)[C@H]2OC(=O)[C@]21N
→ CC1=COC(=O)C1(N)Cl: ΔE = -33.2 kcal/mol
→ CC1(Cl)C=C1N.O=C=O: ΔE = -9.5 kcal/mol
→ C/C(Cl)=C(\N)C=O.[C-]#[O+]: ΔE = -17.1 kcal/mol

---

C=C(O)[C@]1(C)[C@H](C)[C@@H](N)N1N
→ C=C(O)C(C)(CC)N(N)C=N: ΔE = -3.3 kcal/mol

---

C[C@H](OO)[C@](C)(O)S
→ CC(=S)C(C)OO.O: ΔE = +10.7 kcal/mol
→ C.CC(OO)C(O)=S: ΔE = +8.0 kcal/mol